Calculated barriers (gas phase, electronic energies; closed-shell steps only; ±0.5 kcal/mol)

reaction, barrier (kcal/mol)
CCCSCNC>>CCC=S.CNC  56.9